Isomers by computed energy, eV (electronic energies, gas phase; best shapes found; ±0.018 eV)

CC1=NCC1=O < C=NC(C)=C=O < CC12CN1C2=O < C=[N+]=C=C(C)[O-]
0.00, 0.39, 0.92, 1.03